Reactions found by calculation (electronic energies, gas phase; products apart; closed-shell steps only)

Fc1ccc(C[CH:1]=C=[O+][BH3-:2])cc1 → Fc1ccc(C[CH2:1][C]O[BH2:2])cc1 ([1,4] hydrogen shift): broken B2-H3; formed C1-H3; Ea = 152 ± 4 kJ/mol, ΔE = 26 ± 4 kJ/mol

[BH3-][O+]=[C:2]=[CH:1]C[c:3]1cc[c:4](F)cc1 → [BH3-]/[O+]=[C:2]1/[C@H:1]2C[C@:3]23C=C[C@@:4]1(F)C=C3 (rearrangement): formed C1-C3, C2-C4; Ea = 301 ± 4 kJ/mol, ΔE = 228 ± 4 kJ/mol

C=CC/C(N)=C/[N:1]=C/[SH:2] → C=CC/C(N)=C/[NH:1]C=[S:2] ([1,3] hydrogen shift): broken S2-H3; formed N1-H3; Ea = 123 ± 3 kJ/mol, ΔE = -31 ± 3 kJ/mol

C=CC/C(=C/N=[CH:2]/S)[NH2:1] → C=CCC(/C=N\[CH2:2]S)=[NH:1] ([1,5] hydrogen shift): broken N1-H3; formed C2-H3; Ea = 177 ± 3 kJ/mol, ΔE = 49 ± 3 kJ/mol

CN(O)C[C:1](C)([CH3:2])[F:3] → CN(O)C[C:1](C)=[CH2:2].[FH:3] (loss of hydrogen fluoride): broken C1-F3, C2-H4; formed F3-H4; Ea = 243 ± 2 kJ/mol, ΔE = 73 ± 2 kJ/mol

CN(O)[CH2:1][C:2](C)(C)[F:3] → CN(O)[CH:1]=[C:2](C)C.[FH:3] (loss of hydrogen fluoride): broken C1-H4, C2-F3; formed F3-H4; Ea = 250 ± 2 kJ/mol, ΔE = 68 ± 2 kJ/mol

CC(C)(F)[CH2:3][N:1](C)[OH:2] → CC(C)(F)/[CH:3]=[N:1]/C.[OH2:2] (loss of water): broken N1-O2, C3-H4; formed O2-H4; Ea = 251 ± 2 kJ/mol, ΔE = -99 ± 2 kJ/mol

CC(C)(F)C[N:2]([CH3:1])[OH:3] → CC(C)(F)C[N:2]=[CH2:1].[OH2:3] (loss of water): broken C1-H4, N2-O3; formed O3-H4; Ea = 253 ± 2 kJ/mol, ΔE = -90 ± 2 kJ/mol

CN(O)[CH2:1][C:2](C)(C)[F:3] → CN(O)[CH:1]([CH:2](C)C)[F:3] (rearrangement): broken C1-H4, C2-F3; formed C1-F3, C2-H4; Ea = 327 ± 2 kJ/mol, ΔE = -4 ± 2 kJ/mol

CC(C)(F)[CH2:3][N:1](C)[OH:2] → CC(C)(F)[CH3:3].C[N:1]=[O:2] (fragmentation): broken N1-C3, O2-H4; formed C3-H4; Ea = 456 ± 2 kJ/mol, ΔE = 84 ± 2 kJ/mol

C=CC(O[CH2:1]/C=C\[N+](=O)[O-:2])S(C)(=O)=O → C=CC(O/[CH:1]=C/C=[N+](/[O-])[OH:2])S(C)(=O)=O ([1,5] hydrogen shift): broken C1-H3; formed O2-H3; Ea = 163 ± 4 kJ/mol, ΔE = 19 ± 4 kJ/mol

C=CC(OC/C=[CH:1]\[N+:2]([O-])=[O:3])S(C)(=O)=O → C=CC(OC/C=[CH:1]\[O:3][N:2]=O)S(C)(=O)=O ([1,2] shift of a group): broken C1-N2; formed C1-O3; Ea = 238 ± 4 kJ/mol, ΔE = -4 ± 4 kJ/mol

C=CC(OC/C=[CH:1]\[N+](=O)[O-:2])S(C)(=O)=O → C=CC(OCC=[C:1]=[N+]([O-])[OH:2])S(C)(=O)=O ([1,3] hydrogen shift): broken C1-H3; formed O2-H3; Ea = 280 ± 4 kJ/mol, ΔE = 167 ± 4 kJ/mol

CO[P:3]([CH:2](N)C=[CH2:1])[CH3:4] → CO[P:3]=[CH2:4].N/[CH:2]=C\[CH3:1] (fragmentation): broken C2-P3, C4-H5; formed C1-H5; Ea = 183 ± 2 kJ/mol, ΔE = 88 ± 2 kJ/mol

C=[CH:1]C(P(C)OC)[NH2:2] → C=[C-:1]C(P(C)OC)[NH3+:2] ([1,3] hydrogen shift): broken C1-H3; formed N2-H3; Ea = 295 ± 2 kJ/mol, ΔE = 285 ± 2 kJ/mol

COP(C)C([CH:2]=[CH2:1])[NH2:3] → COP(C)[C@@H]1[C@@H:2]([CH3:1])[NH:3]1 (rearrangement): broken N3-H4; formed C1-H4, C2-N3; Ea = 324 ± 2 kJ/mol, ΔE = 26 ± 2 kJ/mol

C=CC(N)[P:1](C)[O:2][CH3:3] → C=CC(N)[PH:1]C.[O:2]=[CH2:3] (loss of formaldehyde): broken P1-O2, C3-H4; formed P1-H4; Ea = 365 ± 2 kJ/mol, ΔE = 130 ± 2 kJ/mol

COC1=N[N:1](C)[CH2:2]1 → COC(/N=[N:1]/C)=[CH2:2] (ring opening): broken N1-C2; Ea = 139 ± 2 kJ/mol, ΔE = -7 ± 2 kJ/mol

CO[C:1]1=NN(C)[CH2:2]1 → CO[CH:1]1N=[N+](C)[CH-:2]1 ([1,2] hydrogen shift): broken C2-H3; formed C1-H3; Ea = 239 ± 2 kJ/mol, ΔE = 136 ± 2 kJ/mol

CN1CC([O:2][CH3:1])=[N:3]1 → CN1CC(=[O:2])[N:3]1[CH3:1] ([1,3] shift of a group): broken C1-O2; formed C1-N3; Ea = 256 ± 2 kJ/mol, ΔE = -86 ± 2 kJ/mol